Easiest reactions found, calculated (gas phase, electronic energies; products apart, ions in contact; closed-shell steps only; from a machine-learned potential)

**C/C=N/C(Br)=C(C)C**

| product | barrier (kcal/mol) | reaction energy (kcal/mol) |
|---|---|---|
| CC1N=C(Br)C1(C)C | 41.7 ± 0.6 | +5.3 ± 0.6 |
| C=C(C)/C(Br)=N\CC | 44.1 ± 0.6 | +7.1 ± 0.6 |
| Br.C=CN=C=C(C)C | 63.8 ± 0.6 | +33.6 ± 0.6 |
| C=CNC(Br)=C(C)C | 70.3 ± 0.6 | +9.3 ± 0.6 |
| C/C=N/[C@@]1(Br)C[C@@H]1C | 81.4 ± 0.6 | +11.2 ± 0.6 |
| C/C=N/C(C)=C(/C)Br | 82.1 ± 0.7 | +3.6 ± 0.6 |
| C=C(C)/C(Br)=N/CC | 83.9 ± 0.6 | -0.3 ± 0.6 |


**OCN/C(O)=C/CCCS**

| product | barrier (kcal/mol) | reaction energy (kcal/mol) |
|---|---|---|
| OCNC1(O)CCCCS1 | 20.7 ± 0.7 | -20.4 ± 0.7 |
| C=O.N/C(O)=C/CCCS | 39.5 ± 0.7 | +15.8 ± 0.7 |
| OC/N=C(\O)CCCCS | 54.0 ± 0.7 | -12.9 ± 0.7 |


**NNS/C=C/F**

| product | barrier (kcal/mol) | reaction energy (kcal/mol) |
|---|---|---|
| FCC=S.N=N | 35.5 ± 0.4 | +14.6 ± 0.4 |
| F/C=C/[S-].N=[NH2+] | 41.5 ± 2.0 | +37.8 ± 2.1 |
| C#CSNN.F | 76.9 ± 0.4 | +28.1 ± 0.4 |


**C[C@@]12O[C@@H]1CCOC[C@@H]2Cl**

| product | barrier (kcal/mol) | reaction energy (kcal/mol) |
|---|---|---|
| C=C1[C@H](O)CCOC[C@@H]1Cl | 60.8 ± 0.7 | -6.6 ± 0.7 |
| C[C@@H]1C(=O)CCOC[C@@H]1Cl | 61.5 ± 2.1 | -18.6 ± 0.7 |
| C[C@@]1(O)C=CCOC[C@@H]1Cl | 70.0 ± 0.8 | -6.1 ± 0.7 |
| CC(=O)[C@@H]1CCOC[C@@H]1Cl | 74.5 ± 2.1 | -24.2 ± 0.7 |
| C=C(Cl)[C@]1(C)O[C@@H]1CCO | 74.9 ± 0.7 | +8.4 ± 0.7 |


**C[C@@]1(N=N)CN(O)[C@H](O)S1**

| product | barrier (kcal/mol) | reaction energy (kcal/mol) |
|---|---|---|
| CC(S)(CN(O)C=O)N=N | 43.9 ± 0.7 | -1.8 ± 0.7 |
| C[C@@]1(N=N)C=N[C@H](O)S1.O | 62.8 ± 0.7 | -22.1 ± 0.7 |
| CC1(N=N)CN=C(O)S1.O | 66.5 ± 0.7 | -35.6 ± 0.7 |
| CC(C)(N=N)SC(O)N=O | 83.3 ± 0.7 | +20.0 ± 0.7 |


**COC1=C(C)COC1=O**

| product | barrier (kcal/mol) | reaction energy (kcal/mol) |
|---|---|---|
| COC(=C=O)C(C)C=O | 62.5 ± 0.4 | +38.2 ± 0.4 |
| COC(=C=O)/C(C)=C\O | 81.0 ± 0.5 | +40.4 ± 0.4 |
| COc1c(C)coc1O | 111.0 ± 0.4 | +19.9 ± 0.4 |